Loss of formaldehyde: 14 computed examples (electronic energies, gas phase; products apart; closed-shell steps only)

(barrier, reaction energy; kcal/mol)
- COC/C(C)=C/NN → C=C(C)CNN.C=O: 51.1 ± 0.6, 12.5 ± 0.6
- CC1(CO)C=C(O)NC1 → C=O.CC1=CC(O)NC1: 59.3 ± 0.6, 22.9 ± 0.6
- CO[C@@H](C=N)[C@@H](O)F → C=O.N/C=C/C(O)F: 55.4 ± 0.6, 11.3 ± 0.6
- C=C=C/C(N)=C\COC → C=C=CC(N)C=C.C=O: 52.5 ± 0.7, 18.4 ± 0.7
- C#CC(C#CCN)CO → C=C=CC#CCN.C=O: 45.9 ± 0.6, 16.2 ± 0.7
- CCC1[BH2-][S+]1C=O → C=O.CCC1BS1: 29.2 ± 0.5, 12.9 ± 0.5
- C/C=C(/CO)COC → C/C=C\COC.C=O: 88.7 ± 0.3, 22.1 ± 0.3
- CC/C(=C/OC)NOC → C=O.CCC(=N)COC: 26.9 ± 0.6, -26.2 ± 0.6
- CCN=C=C=C(CO)C[SiH3] → C=O.CC/N=C/C#CC[SiH3]: 41.8 ± 0.7, 13.4 ± 0.7
- C/C=C1\SC1=C=COC → C#CC1S/C1=C\C.C=O: 53.2 ± 0.6, 9.9 ± 0.6
- O=C(F)C(S)CO → C=O.[O-]/C(F)=C\[SH2+]: 57.8 ± 0.5, 64.0 ± 0.5
- CC/C([SiH3])=C/C(C)CO → C=O.CC/C=C(\[SiH3])CC: 92.7 ± 0.6, 20.2 ± 0.6
- C/C=C(\CO)C(C)ON → C/C=C/C(C)ON.C=O: 88.9 ± 0.6, 20.3 ± 0.6
- C#CC(CO)C(C)=S → C#C/C=C(\C)S.C=O: 34.0 ± 0.6, 17.7 ± 0.6